Calculated relative energies of isomers, kcal/mol (gas phase, electronic energies; best shapes found; from a machine-learned potential, ±0.7 kcal/mol)

C#CC(C)/N=C1/COCO1 < C#C/C(C)=N/C(=O)COC < C#CC(=C)/N=C(\O)COC
0.0, 3.0, 10.8